Isomers, calculated energies in kJ/mol (electronic energies, gas phase; best shapes found)

CC(C)/C=C(\S)C1NN1  0
CC(C)/C=C(\S)[CH-][NH+]=N  12 ± 3
CC(C)C[C@]1(S)[C@@H]2NN21  93 ± 3

C/N=C1/CCC(C)C1  0
CNC1=CCC(C)C1  10 ± 2
CN[C@H]1[C@H]2C[C@H](C)[C@H]21  157 ± 2

Cc1c[nH]pc1O  0
Cc1c[nH][pH]c1=O  35 ± 2
CC1=CNP2OC12  43 ± 2
CC1C=[NH+]P=C1[O-]  98 ± 2
CC1=C([O-])P=[NH+]C1  144 ± 9
CC1=CN=[PH2]C1=O  151 ± 2
C/C(C=N)=C1\OP1  198 ± 2
CC1=C([O-])[PH]#[N+]C1  271 ± 2

C/C=C/C(C#N)=C\C  0
C=C[C@]1(C#N)C[C@H]1C  53 ± 2
C=CCC(=C=N)C=C  136 ± 2

CC[C@]1(C)CCCC[C@@]1(N)Cl  0
CCCCC(C)(CC)C(=N)Cl  62 ± 3
CCC(C)CCCCC(=N)Cl  70 ± 3

COC(C)(C=O)C(=O)F  0
C[C@]1(C(=O)F)OC[C@H]1O  12 ± 3
CO[C@]1(C(=O)F)C[C@@H]1O  54 ± 3

CCC1=C(O)C(=O)NC1  0
CCC1CNC(=O)C1=O  15 ± 3
CCC1=C(O)C(O)=NC1  62 ± 3
CCc1c[nH]c(O)c1O  83 ± 3
CC/C(=C\O)CN=C=O  88 ± 3
CCC1C=[NH+]C([O-])=C1O  192 ± 3

C=C(Br)C(C)C(F)=C1CC1  0
C[C@H]1[C@@](C)(Br)[C@]1(F)C1=CC1  96 ± 3
C[C@H]1[C@](C)(Br)[C@@]1(F)C1=CC1  100 ± 3

F/N=C1\CONSC1F  0
C=C(NF)C(F)SN=O  43 ± 3
F/C=C(\CON=S)NF  100 ± 3
F/C=C(/CON=S)NF  100 ± 3

CCC(=O)P(C)C  0
CC(C=O)P(C)C  11 ± 2
CCC1(C)OP1C  32 ± 2
C/C=C(\O)P(C)C  40 ± 2
CC/C(OC)=P\C  97 ± 2